Computed activation energies (gas phase, no zero-point energy; relative to separate molecules; closed-shell steps only; machine-learned potential, ±0.7 kcal/mol)

C#CC(/C=C(\O)CC)ON
* C=C1[C@@H](C(=O)CC)[C@@H]1ON, barrier 48.6 kcal/mol
* C=C1[C@@H](ON)[C@H]1/C(O)=C\C, barrier 60.5 kcal/mol
* C=C1NOC1/C=C(\O)CC, barrier 75.4 kcal/mol

C#CC#CC.C=CSNNC
* C#CC(=C=C)C(C)SNNC, barrier 41.2 kcal/mol